Isomers by computed energy, kcal/mol (electronic energies, gas phase; best shapes found; from a machine-learned potential, ±0.8 kcal/mol)

FC(F)C1=C(C(F)F)OCC=C1  0
C=C/C=C(\C(=O)C(F)F)C(F)F  5
FC(F)C1=C(C(F)F)[C@@H]2C[C@@H]2O1  11
C=C/C=C(\C(O)=C(F)F)C(F)F  18
C=C=C/C(=C(\O)C(F)F)C(F)F  21

CP(C)C1=C(CF)OCC=C1  0
C=C/C=C(\C(=O)CF)P(C)C  3
CP(C)[C@@]12C=CC[C@]1(CF)O2  9
CP(C)C1(C(=O)CF)C=CC1  13
C=C/C=C(\C(O)=C/F)P(C)C  16